Calculated reaction energies (electronic energies, gas phase; reactants and products apart; from a machine-learned potential)

CC[C@@]1(N=O)OCN[C@H]1Cl
* CCC1(N=O)C=NCO1.Cl, energy change 10.7 ± 0.7 kcal/mol
* CCC1(N[O-])OC[NH+]=C1Cl, energy change 25.4 ± 0.7 kcal/mol
* CC[C@@]1([N-]O)OC=[NH+][C@H]1Cl, energy change 42.3 ± 2.1 kcal/mol

---

NCC1=C(O)CC=C1N
* C=C1C(=O)CC=C1N.N, energy change 4.4 ± 0.6 kcal/mol
* NCC1=C(N)C=CC1O, energy change 8.9 ± 0.6 kcal/mol
* NCC1=C(N)CC=C1O, energy change 0.2 ± 0.6 kcal/mol
* N=C1CCC(O)=C1CN, energy change -10.6 ± 0.6 kcal/mol
* C/C=C(/N)C(=C=O)CN, energy change 16.4 ± 0.6 kcal/mol

---

C[C@@H](NO)[Si@]1(N)CC1=O
* C=C([O-])[Si](N)(O)/[NH+]=C\C, energy change -83.9 ± 0.6 kcal/mol

---

CN(C)SC#CC#N
* C=NC.N#CC=C=S, energy change 0.9 ± 0.6 kcal/mol

---

C=CC(O)SC.CC(=S)SN
* CS/C(O)=C/CC(C)(S)SN, energy change -17.2 ± 0.8 kcal/mol
* CS/C=C/CSC(C)(O)SN, energy change -12.7 ± 0.8 kcal/mol
* CSC(O)CCNSC(C)=S, energy change -18.2 ± 0.8 kcal/mol

---

CCC1(C)N/C1=C\Cl
* CC[C@@]1(C)C(=N)[C@@H]1Cl, energy change -2.3 ± 0.6 kcal/mol
* CC[C@@]1(C)C(=N)[C@H]1Cl, energy change -2.2 ± 0.6 kcal/mol
* C=C(CC)/C(N)=C/Cl, energy change -25.1 ± 0.6 kcal/mol
* C=C(CC)C(=N)CCl, energy change -23.7 ± 0.6 kcal/mol
* C.CCC1=NC/1=C\Cl, energy change 25.1 ± 0.6 kcal/mol